[R][SiH2]Cl with aniline (addition): computed barriers against R (electronic energies, gas phase; relative to separate molecules; lowest routes found; ±0.8 kcal/mol)

R = fluoro: F[SiH2]Cl.Nc1ccccc1 → NC1=C[C@@H]([Si@H](F)Cl)C=CC1

barrier, kcal/mol
CS[SiH2]Cl.Nc1ccccc1 → CS[Si@@H](Cl)[C@@H]1C=CCC(N)=C1: 43.6
Nc1ccccc1.[SiH3][SiH2]Cl → NC1=C[C@@H]([Si@H]([SiH3])Cl)C=CC1: 44.8
F[SiH2]Cl.Nc1ccccc1 → NC1=C[C@@H]([Si@H](F)Cl)C=CC1: 45.0
NC[SiH2]Cl.Nc1ccccc1 → NC[Si@@H](Cl)[C@@H]1C=CCC(N)=C1: 45.8
C#CC[SiH2]Cl.Nc1ccccc1 → C#CC[Si@@H](Cl)[C@@H]1C=CCC(N)=C1: 46.3